Lowest calculated barriers found (gas phase, no zero-point energy; reactants and products apart; closed-shell steps only; machine-learned potential)

Reactions of ClCCC#CC1CO1
  O=CCC#CCCCl   ΔE -96 ± 2 kJ/mol   barrier 214 ± 9 kJ/mol
  C=CC#CC1CO1.Cl   ΔE 72 ± 2 kJ/mol   barrier 259 ± 2 kJ/mol
  OCC=C=C=CCCl   ΔE -15 ± 2 kJ/mol   barrier 269 ± 2 kJ/mol
  CC(=O)C#CCCCl   ΔE -120 ± 2 kJ/mol   barrier 270 ± 9 kJ/mol


Reactions of C=CCC#CCOC
  C=C=CCC=C.C=O   ΔE 39 ± 1 kJ/mol   barrier 207 ± 2 kJ/mol
  COC=C=C1CC1C   ΔE 47 ± 1 kJ/mol   barrier 223 ± 2 kJ/mol
  C=C=C=CC=C.CO   ΔE 75 ± 2 kJ/mol   barrier 280 ± 1 kJ/mol
  COCC1=CC=CC1   ΔE -146 ± 1 kJ/mol   barrier 297 ± 1 kJ/mol
  C#C.C=C=CCOC   ΔE 162 ± 1 kJ/mol   barrier 301 ± 2 kJ/mol


Reactions of C/C=C/Cl.CCC(N)(S)S
  CC[C@@](N)(S)S[C@H](C)CCl   ΔE -102 ± 3 kJ/mol   barrier 208 ± 3 kJ/mol
  CCC(S)(S)NC(C)CCl   ΔE -75 ± 3 kJ/mol   barrier 227 ± 3 kJ/mol


Reactions of CCC(=C=O)CC=N
  CC[C@@]12C[C@@H]1NC2=O   ΔE 2 ± 2 kJ/mol   barrier 146 ± 2 kJ/mol
  CCC1CC=NC1=O   ΔE -115 ± 2 kJ/mol   barrier 242 ± 2 kJ/mol
  CCC1CC(=N)C1=O   ΔE -14 ± 2 kJ/mol   barrier 276 ± 2 kJ/mol
  C=C.N=CCC#CO   ΔE 237 ± 2 kJ/mol   barrier 297 ± 2 kJ/mol
  NC1CCC(=C=O)C1   ΔE -43 ± 2 kJ/mol   barrier 367 ± 2 kJ/mol


Reactions of CS(=O)C#CCCl
  C[S+](O)C#C[CH-]Cl   ΔE 103 ± 2 kJ/mol   barrier 156 ± 2 kJ/mol
  CS12#CC1(CCl)O2   ΔE 159 ± 2 kJ/mol   barrier 188 ± 2 kJ/mol
  [CH2-][S+](O)C#CCCl   ΔE 127 ± 2 kJ/mol   barrier 216 ± 2 kJ/mol
  CSOC#CCCl   ΔE 25 ± 2 kJ/mol   barrier 254 ± 2 kJ/mol


Reactions of C/C(=C\CC=N)CO
  C=C(CO)[C@@H]1C[C@@H]1N   ΔE 54 ± 2 kJ/mol   barrier 183 ± 2 kJ/mol
  C/C(=C\C1CN1)CO   ΔE 68 ± 2 kJ/mol   barrier 290 ± 9 kJ/mol
  C=C(C)/C=C/C=N.O   ΔE 11 ± 2 kJ/mol   barrier 345 ± 2 kJ/mol
  C[C@@H](CO)[C@H]1CC=N1   ΔE 25 ± 2 kJ/mol   barrier 380 ± 2 kJ/mol
  C/C=C\CC=N.C=O   ΔE 87 ± 2 kJ/mol   barrier 380 ± 2 kJ/mol


Reactions of C=CCBC=O.ClC1C=NCO1
  O=CBCCC[C@@H]1N=CO[C@@H]1Cl   ΔE -128 ± 4 kJ/mol   barrier 152 ± 4 kJ/mol
  C[C@@H](CBC=O)[C@H]1N=CO[C@H]1Cl   ΔE -127 ± 4 kJ/mol   barrier 155 ± 4 kJ/mol


Reactions of C=CPCC(=C)OC
  C=C(CCC=P)OC   ΔE 3 ± 2 kJ/mol   barrier 113 ± 2 kJ/mol
  C=C(C)OC.C=C=P   ΔE 127 ± 2 kJ/mol   barrier 225 ± 2 kJ/mol
  C=CP1CC1(C)OC   ΔE -1 ± 2 kJ/mol   barrier 225 ± 9 kJ/mol
  C=C=CPC=C.CO   ΔE 139 ± 2 kJ/mol   barrier 325 ± 2 kJ/mol


Reactions of CC[C@@](C)(F)[C@@H](O)C=O
  C=C(CC)C(O)C=O.F   ΔE 74 ± 3 kJ/mol   barrier 235 ± 3 kJ/mol
  C/C=C(/C)C(O)C=O.F   ΔE 71 ± 3 kJ/mol   barrier 241 ± 3 kJ/mol
  C=C(F)CC.O/C=C/O   ΔE 169 ± 3 kJ/mol   barrier 270 ± 3 kJ/mol
  CCC(C)(F)C=O.[C-]#[O+].[H][H]   ΔE 123 ± 3 kJ/mol   barrier 302 ± 3 kJ/mol
  CCC(C)(F)/C(O)=C\O   ΔE 41 ± 3 kJ/mol   barrier 312 ± 3 kJ/mol


Reactions of COC(=C=S)C1CC1
  COC1=CCCC1=S   ΔE -169 ± 2 kJ/mol   barrier 197 ± 2 kJ/mol
  C=O.SC#CC1CC1   ΔE 79 ± 2 kJ/mol   barrier 213 ± 2 kJ/mol
  C/C=C/C(=C=S)OC   ΔE -43 ± 2 kJ/mol   barrier 263 ± 9 kJ/mol
  C=C(C)C(=C=S)OC   ΔE -46 ± 2 kJ/mol   barrier 308 ± 9 kJ/mol
  C1=CC1.COC#CS   ΔE 294 ± 2 kJ/mol   barrier 335 ± 2 kJ/mol


Reactions of CCC(C)(C)CC(=O)CF
  C=C(O)CF.CC=C(C)C   ΔE 129 ± 3 kJ/mol   barrier 259 ± 3 kJ/mol
  CCC1(C)CCC(=O)C1.F   ΔE -37 ± 3 kJ/mol   barrier 391 ± 3 kJ/mol


Reactions of CPC1CCC1=O
  C[PH]1=CCCC1=O   ΔE 87 ± 2 kJ/mol   barrier 176 ± 2 kJ/mol
  C[PH]1=CC(=O)CC1   ΔE -23 ± 2 kJ/mol   barrier 220 ± 2 kJ/mol
  C=P.OC1=CCC1   ΔE 190 ± 2 kJ/mol   barrier 222 ± 2 kJ/mol
  C=C=O.C=CPC   ΔE 112 ± 2 kJ/mol   barrier 225 ± 2 kJ/mol
  C/P=C\CCC=O   ΔE 16 ± 2 kJ/mol   barrier 241 ± 2 kJ/mol
  CCC(=O)/C=P/C   ΔE -21 ± 2 kJ/mol   barrier 253 ± 9 kJ/mol
  CPC1(C=O)CC1   ΔE 25 ± 2 kJ/mol   barrier 298 ± 2 kJ/mol
  CPC1=C(O)CC1   ΔE 45 ± 2 kJ/mol   barrier 330 ± 2 kJ/mol
  CPCCC=C=O   ΔE 19 ± 2 kJ/mol   barrier 341 ± 2 kJ/mol
  CPC1CC=C1O   ΔE 64 ± 2 kJ/mol   barrier 346 ± 2 kJ/mol